Lowest calculated barriers found (gas phase, no zero-point energy; ±0.7 kcal/mol)

Start: C=C1C([SiH3])N=C(S)C1(C)C
  C=C1C([SiH3])NC(=S)C1(C)C   ΔE = -9.2 kcal/mol; barrier 30.4 kcal/mol
  CC1(C)C(S)=N[C@H]2[SiH2][C@]21C   ΔE = 10.3 kcal/mol; barrier 56.1 kcal/mol
  C=C(C(C)C)C([SiH3])N=C=S   ΔE = 4.1 kcal/mol; barrier 75.8 kcal/mol